Calculated reaction energies (electronic energies, gas phase; products apart; machine-learned potential, ±0.7 kcal/mol)

Start: CC1=NC(F)(CCl)C=CC1

| product | reaction energy (kcal/mol) | kind |
|---|---|---|
| Cc1cccc(CCl)n1.F | -14 | loss of hydrogen fluoride |
| C[C@@H]1C=C[C@@H]2N1[C@@]2(F)CCl | +27 |  |
| CC1=N/C(=C/Cl)C=CC1.F | +10 | loss of hydrogen fluoride |
| C=C/C=C(/F)CCl.CC#N | +28 | retro-[4+2] cycloaddition |
| CCl.Cc1cccc(F)n1 | -7 | loss of chloromethane |